Calculated reactions, lowest barriers found (gas phase, electronic energies; relative to separate molecules; products apart, ions in contact; closed-shell steps only)

reaction, reaction energy, barrier (kcal/mol)
CC(=O)[C@H](C)CC[C@H](C)F>>C=CCCC(C)C(C)=O.F,16.6 ± 0.7,61.2 ± 0.7
CC(=O)[C@H](C)CC[C@H](C)F>>C/C=C(\C)O.C=CC(C)F,36.8 ± 0.7,61.7 ± 0.7
CC(=O)[C@H](C)CC[C@H](C)F>>C/C=C\CC(C)C(C)=O.F,15.0 ± 0.7,63.7 ± 0.7
CC(=O)[C@H](C)CC[C@H](C)F>>C/C(O)=C(/C)CCC(C)F,11.4 ± 0.7,72.9 ± 0.7
CC(=O)[C@H](C)CC[C@H](C)F>>C=CCCC(C)F.CC=O,30.6 ± 0.7,83.1 ± 0.7
CC(=S)CC1(C)CCC1>>C=C(C)S.CC1=CCC1,29.7 ± 0.6,51.6 ± 0.6
CC(=S)CC1(C)CCC1>>C=C(S)CC1(C)CCC1,4.1 ± 0.6,58.3 ± 0.6
CC(=S)CC1(C)CCC1>>C=C(C)CCCC(C)=S,-4.8 ± 0.6,61.2 ± 0.6
CC(=S)CC1(C)CCC1>>C/C(S)=C/C1(C)CCC1,2.7 ± 0.6,62.6 ± 0.6
CC(=S)CC1(C)CCC1>>C=C.C=C(C)CC(C)=S,21.3 ± 0.6,66.7 ± 2.1
CC(=S)CC1(C)CCC1>>CCC/C(C)=C/C(C)=S,-7.1 ± 0.6,86.5 ± 0.6
FC1([SiH3])CC1.OC/C(Br)=C/Br>>FC1([SiH2]Br)CC1.OC/C=C/Br,-36.0 ± 0.8,52.7 ± 0.8
FC1([SiH3])CC1.OC/C(Br)=C/Br>>OCC(Br)(CBr)[SiH2]C1(F)CC1,-36.4 ± 0.8,53.5 ± 0.8
FC1([SiH3])CC1.OC/C(Br)=C/Br>>OC[C@H](Br)[C@@H](Br)[SiH2]C1(F)CC1,-36.6 ± 0.8,55.4 ± 0.8
FC1([SiH3])CC1.OC/C(Br)=C/Br>>Br.OC/C(Br)=C/[SiH2]C1(F)CC1,-16.1 ± 0.8,56.3 ± 0.8
FC1([SiH3])CC1.OC/C(Br)=C/Br>>C/C(Br)=C/Br.O[SiH2]C1(F)CC1,-44.7 ± 0.8,65.0 ± 0.8
C[C@H](N)[C@]1(S)C[C@@H](Br)[C@H]1C>>Br.C[C@H](N)[C@]1(S)C=C[C@H]1C,26.1 ± 0.7,58.6 ± 0.7
C[C@H](N)[C@]1(S)C[C@@H](Br)[C@H]1C>>C[C@H]1C([C@H](C)N)=C[C@H]1Br.S,23.8 ± 0.7,67.2 ± 0.8
CCC(O)C#N.N=C1NC=C1F>>CC[C@H](O)C(=N)[C@]1(F)C=NC1=N,-14.4 ± 0.8,26.3 ± 0.9
CCC(O)C#N.N=C1NC=C1F>>CC[C@H](O)C(=N)[C@@]1(F)C=NC1=N,-15.6 ± 0.8,27.6 ± 0.9
CCC(O)C#N.N=C1NC=C1F>>CC[C@H](O)/C=N/[C@@]1(F)C=NC1=N,-16.7 ± 0.8,40.4 ± 0.8
COC1=NC=C=N1.OC(O)CCF>>CO.OC(CCF)OC1=NC=C=N1,1.3 ± 2.2,40.5 ± 2.2
CCN1C=C(C)CS1>>C=C.CC1C=NSC1,12.9 ± 0.6,52.8 ± 0.6
CCN1C=C(C)CS1>>C/C=N\C=C(\C)CS,-1.1 ± 0.6,61.4 ± 2.1
CCN1C=C(C)CS1>>C/C=[N+]1/[CH-]C(C)CS1,33.2 ± 0.6,72.1 ± 0.6
C=C(F)N(C)CC>>C/N=C(/C)F.C=C,11.9 ± 0.5,51.6 ± 0.5
C=C(F)N(C)CC>>C/N=C(\C)F.C=C,12.9 ± 0.5,55.4 ± 0.5
C=C(F)N(C)CC>>C#CN(C)CC.F,33.8 ± 0.5,56.3 ± 0.5
C=C(F)N(C)CC>>C=C.C=C(F)NC,21.1 ± 0.5,78.6 ± 0.5
C=C(F)N(C)CC>>C=C=NC.CCF,24.9 ± 0.5,89.7 ± 0.5
COCCCC(C)O>>C=CCCCOC.O,15.3 ± 0.3,70.8 ± 0.3
COCCCC(C)O>>C=CCC(C)O.CO,15.6 ± 0.3,73.1 ± 0.3
COCCCC(C)O>>C.COCCCC=O,10.8 ± 0.3,89.4 ± 0.3
COCCCC(C)O>>CC=O.CCCOC,13.8 ± 0.3,90.2 ± 0.3
N#CN(S)C#CC(=O)F>>N#CN([S-])C#CC(=[OH+])F,36.8 ± 0.6,37.2 ± 0.6
N#CN(S)C#CC(=O)F>>N#C[N+]([S-])=C=CC(=O)F,13.4 ± 0.6,47.3 ± 0.6
N#CN(S)C#CC(=O)F>>N#COC(F)=C=C=NS,21.0 ± 0.6,84.2 ± 0.7
COC(N)(O)OC[SiH3]>>COC(N)=O.OC[SiH3],-6.5 ± 0.6,32.2 ± 0.6
COC(N)(O)OC[SiH3]>>CO.NC(=O)OC[SiH3],-6.9 ± 0.6,33.3 ± 0.6
COC(N)(O)OC[SiH3]>>COC(=O)OC[SiH3].N,-7.8 ± 0.6,37.0 ± 0.6
COC(N)(O)OC[SiH3]>>COC(=N)OC[SiH3].O,8.7 ± 0.6,47.0 ± 0.6
COC(N)(O)OC[SiH3]>>CO.N=C(O)OC[SiH3],12.5 ± 0.6,49.3 ± 0.6
COC(N)(O)OC[SiH3]>>COC(=N)O.OC[SiH3],11.4 ± 0.6,49.4 ± 0.6
CN(CO)C(Br)ON>>C=O.CNC(Br)ON,18.2 ± 0.6,42.3 ± 0.6
CN(CO)C(Br)ON>>C/[N+](=C\Br)CO.N[O-],52.8 ± 2.1,60.6 ± 2.1